Isomers by computed energy, kcal/mol (gas phase, no zero-point energy; best shapes found; machine-learned potential, ±0.6 kcal/mol)

| isomer | energy |
|---|---|
| C=C/N=C\C(F)(F)Cl | 0.0 |
| F[C@@H]1[C@H]2CN2[C@]1(F)Cl | 19.8 |
| FC(F)(Cl)[C@@H]1[C@H]2CN21 | 22.2 |